Isomers, calculated energies in kcal/mol (electronic energies, gas phase; best shapes found; machine-learned potential, ±0.6 kcal/mol)

isomer,energy
C=C(C)CC(=O)/N=C/Cl,0
CC1=CC(/N=C/Cl)OC1,6
CC1=CO[C@H]2[C@@H]1N2CCl,24
C=C1CO[C@H]2[C@@H]1N2CCl,28

isomer,energy
CB1OC2CN1CS2,0
CBOC1C=NCS1,22
C=NCC(=S)OBC,38
C=N/C=C(\S)OBC,41
C=NC(C=S)OBC,42
CBSC/N=C\C=O,51

isomer,energy
O=C(O)COP(=O)(O)OP(=O)(O)O,0
O=C(O)COP(=O)([O-])O[P+](O)(O)O,10
O=P(O)(O)OP1(=O)OCC(O)(O)O1,13
O=C1COP(=O)(O)OP(O)(O)(O)O1,20

isomer,energy
C=C=C(F)C(C)OC=O,0
C=C=C(F)C1COCO1,20
C=C=C(F)C(=C)OCO,22
C=C=C(F)C(C=O)OC,26
C#C/C(F)=C/COCO,27